Computed reactant, transition state and product (gas phase, no zero-point energy; ±0.6 kcal/mol)

CC/C(=N\C)C(C)CC → CC/C(C)=C(/CC)NC ([1,3] hydrogen shift)

26
reactant, positions in Å
C -0.11 -1.84 1.64
C 0.90 -0.99 0.85
C 0.40 0.42 0.62
N 0.34 1.34 1.50
C 0.79 1.09 2.86
C -0.08 0.77 -0.77
C 1.09 0.75 -1.76
C -1.23 -0.14 -1.21
C -1.85 0.28 -2.54
H -0.29 -1.42 2.62
H 0.27 -2.85 1.77
H -1.06 -1.90 1.12
H 1.09 -1.46 -0.11
H 1.85 -0.96 1.38
H 1.34 1.97 3.20
H -0.08 0.99 3.51
H 1.42 0.21 2.99
H -0.46 1.80 -0.70
H 0.78 1.15 -2.73
H 1.46 -0.26 -1.91
H 1.91 1.37 -1.39
H -0.88 -1.17 -1.28
H -2.00 -0.12 -0.43
H -1.15 0.18 -3.36
H -2.72 -0.34 -2.77
H -2.18 1.32 -2.50

26
transition state, 66 kcal/mol above the reactant
C 0.40 -1.97 1.46
C 1.38 -0.95 0.88
C 0.64 0.27 0.45
N 0.31 1.26 1.23
C 0.34 1.26 2.69
C 0.07 0.58 -0.87
C 0.98 0.28 -2.05
C -1.33 -0.01 -1.04
C -2.12 0.64 -2.16
H -0.08 -1.58 2.36
H 0.91 -2.89 1.72
H -0.38 -2.20 0.74
H 1.88 -1.37 0.01
H 2.15 -0.71 1.62
H 0.54 2.26 3.04
H -0.62 0.93 3.10
H 1.12 0.59 3.05
H -0.18 1.78 0.23
H 0.63 0.81 -2.94
H 1.01 -0.79 -2.31
H 2.00 0.61 -1.86
H -1.26 -1.09 -1.25
H -1.89 0.09 -0.10
H -1.60 0.53 -3.12
H -3.10 0.17 -2.27
H -2.26 1.70 -1.97

26
product, 4 kcal/mol relative to the reactant
C 1.67 -1.71 1.31
C 1.72 -0.34 0.64
C 0.36 0.20 0.28
N -0.10 1.23 1.13
C -0.14 0.93 2.56
C -0.34 -0.21 -0.80
C 0.19 -1.19 -1.80
C -1.71 0.32 -1.12
C -1.67 1.58 -1.99
H 1.06 -1.68 2.22
H 2.67 -2.05 1.58
H 1.22 -2.45 0.65
H 2.34 -0.40 -0.26
H 2.22 0.38 1.29
H -0.50 1.81 3.09
H -0.77 0.07 2.81
H 0.87 0.72 2.92
H -1.00 1.57 0.83
H 0.09 -0.80 -2.81
H -0.37 -2.12 -1.77
H 1.24 -1.43 -1.65
H -2.28 -0.45 -1.63
H -2.27 0.54 -0.20
H -1.16 1.37 -2.93
H -2.67 1.94 -2.22
H -1.12 2.38 -1.50

Changing bonds at start, saddle and product (Å; atoms numbered as listed): C6–H18 1.09, 1.64, 2.50; N4–H18 2.38, 1.23, 1.01


CC1=CNSP1C → CC(C=N)=P(C)=S (ring opening)

15
reactant, positions in Å
C -1.03 0.18 1.72
C -0.57 -0.25 0.36
C -1.20 0.06 -0.78
N -0.64 -0.30 -2.02
S 0.50 -1.60 -1.83
P 1.02 -1.11 0.14
C 2.10 0.37 -0.09
H -0.29 0.82 2.21
H -1.96 0.74 1.66
H -1.19 -0.68 2.37
H -2.11 0.64 -0.83
H -1.33 -0.54 -2.71
H 3.10 0.05 -0.40
H 1.69 1.05 -0.84
H 2.18 0.89 0.86

15
transition state, 42 kcal/mol above the reactant
C -1.14 -0.01 1.77
C -0.55 -0.15 0.41
C -1.18 0.33 -0.73
N -0.59 0.24 -1.92
S 0.63 -2.07 -1.54
P 1.03 -1.08 0.18
C 2.17 0.28 -0.29
H -0.48 0.58 2.42
H -2.11 0.49 1.73
H -1.25 -0.98 2.24
H -2.20 0.69 -0.64
H -1.27 0.39 -2.67
H 3.13 -0.16 -0.57
H 1.77 0.85 -1.13
H 2.32 0.93 0.57

15
product, 7 kcal/mol relative to the reactant
C -0.68 0.88 1.17
C -0.51 0.06 -0.08
C -1.75 -0.25 -0.79
N -1.82 -0.61 -2.01
S 1.38 -1.66 -2.10
P 0.95 -0.54 -0.61
C 2.36 -0.05 0.41
H 0.25 1.07 1.69
H -1.13 1.84 0.94
H -1.34 0.36 1.87
H -2.65 -0.13 -0.17
H -2.78 -0.78 -2.27
H 2.92 -0.95 0.64
H 3.00 0.60 -0.18
H 2.07 0.45 1.33

Bond lengths, start to saddle to product (Å; atoms in order): N4–S5 1.75, 2.64, 3.36